Isomers, calculated energies in kcal/mol (electronic energies, gas phase; best shapes found; ±0.6 kcal/mol)

isomer,energy
CCN1SC(=O)C(C)S1,0
C/C=N/SC(C)C(O)=S,2
CC1=C(O)SC(C)NS1,2
C=CNSC(C)C(O)=S,8
C/C=N/S/C(C)=C(\O)S,12
C/C=N/[SH+]C(C)C(=O)[S-],35

isomer,energy
C#CN/N=C\C(=N)CF,0
C#C/N=N\C=C(/N)CF,5
NC1(CF)C=C=NN=C1,8